Computed reactions, easiest found (electronic energies, gas phase; products apart; machine-learned potential)

**C/C=C1\C[C@@H](O)C[C@@H]1C**

| product | reaction energy (kcal/mol) | barrier (kcal/mol) |
|---|---|---|
| C=C(CC)C(C)CC=O | 8.8 ± 0.4 | 51.7 ± 0.4 |
| C/C=C1\C=CCC1C.O | 8.8 ± 0.4 | 65.3 ± 0.4 |
| C/C=C1\CC=CC1C.O | 12.4 ± 0.4 | 72.5 ± 0.4 |

* * *

**C=C(N)CC(=O)CO**

| product | reaction energy (kcal/mol) | barrier (kcal/mol) |
|---|---|---|
| CC1(N)CC(=O)CO1 | -10.1 ± 0.6 | 44.2 ± 0.6 |
| C=C1CC(O)(CO)N1 | 15.6 ± 0.6 | 57.0 ± 0.6 |
| CC(=N)CC(=O)CO | -2.6 ± 0.6 | 67.5 ± 0.6 |
| C=C(N)/C=C(/O)CO | 12.3 ± 0.6 | 70.1 ± 0.6 |
| C=C(N)C/C(O)=C\O | 13.6 ± 0.6 | 72.4 ± 0.6 |
| NC1=CC(CO)OC1 | 8.1 ± 0.6 | 77.4 ± 2.1 |
| C=C(N)CC=O.C=O | 27.2 ± 0.6 | 108.6 ± 0.6 |